Loss of formaldehyde, calculated (gas phase, electronic energies; closed-shell steps only; ±3 kJ/mol)

(barrier; kJ/mol)
- C=CC(F)S/C=C/COC → C=CCSC(F)C=C.C=O: 209
- COP(=O)(OC)C1CCCCC1 → C=O.CO[PH](=O)C1CCCCC1: 400
- C=C[C@@H](S/C=C/CCO)[C@H]1CO1 → C=CCS[C@H](C=C)[C@H]1CO1.C=O: 214
- CC1CN1OCO → C=O.CC1CN1O: 210